Easiest reactions found, calculated (gas phase, electronic energies; reactants and products apart; closed-shell steps only)

# CC/C=C(/C)C(N)(OC)ON
1. CC/C=C(/C)C(=N)ON.CO; ΔE 9 ± 1 kcal/mol; activation energy 51 ± 1 kcal/mol  (loss of methanol)

* * *

# N=C1OC1O.NC1CCCS1
1. N=C=O.N[C@H]1C[C@@H](CO)CS1; ΔE -42 ± 1 kcal/mol; activation energy 41 ± 1 kcal/mol

* * *

# CCC(Cc1ccc(Cl)cc1)(OC)OC
1. C/C=C(\Cc1ccc(Cl)cc1)OC.CO; ΔE 21 ± 1 kcal/mol; activation energy 65 ± 1 kcal/mol  (loss of methanol)

* * *

# COC(C[SiH3])(OC)[Si](C)(C)C
1. CO.CO/C(=C/[SiH3])[Si](C)(C)C; ΔE 13 ± 1 kcal/mol; activation energy 56 ± 1 kcal/mol  (loss of methanol)

* * *

# C#CC(C)(OC)OC
1. C=C=C(C)OC.C=O; ΔE 11 ± 1 kcal/mol; activation energy 45 ± 1 kcal/mol  (loss of formaldehyde)
2. C#CC(=C)OC.CO; ΔE 18 ± 1 kcal/mol; activation energy 67 ± 1 kcal/mol  (loss of methanol)
3. C=O.COC1(C)C=C1; ΔE 31 ± 1 kcal/mol; activation energy 73 ± 1 kcal/mol  (loss of formaldehyde)
4. C#CC(C)=O.COC; ΔE 8 ± 1 kcal/mol; activation energy 77 ± 1 kcal/mol

* * *

# COC(CCl)(Cc1ccccc1)OC
1. COC(/C=C1\C=CC=CC1)(CCl)OC; ΔE 36 ± 1 kcal/mol; activation energy 98 ± 1 kcal/mol
2. COC(C=C1C=CCC=C1)(CCl)OC; ΔE 30 ± 1 kcal/mol; activation energy 108 ± 1 kcal/mol  ([1,5] hydrogen shift)

* * *

# COC(CO)(CNC(C)=O)OC
1. CO.CO/C(=C\NC(C)=O)CO; ΔE 21 ± 1 kcal/mol; activation energy 72 ± 1 kcal/mol  (loss of methanol)
2. C.COC(CO)(CN=C=O)OC; ΔE 18 ± 1 kcal/mol; activation energy 94 ± 1 kcal/mol  (loss of methane)

* * *

# COC(C)(OC)c1ccc(F)cc1
1. C=O.CO/C(C)=C1\C=CC(F)=CC1; ΔE 47 ± 1 kcal/mol; activation energy 66 ± 1 kcal/mol  (loss of formaldehyde)
2. C=C(OC)OC.Fc1ccccc1; ΔE 26 ± 1 kcal/mol; activation energy 93 ± 1 kcal/mol

* * *

# COC(CN(C)C)OC
1. CO.CO/C=C/N(C)C; ΔE 20 ± 1 kcal/mol; activation energy 69 ± 1 kcal/mol  (loss of methanol)
2. COCC(OC)N(C)C; ΔE 4 ± 1 kcal/mol; activation energy 86 ± 1 kcal/mol
3. C.COC(=O)CN(C)C; ΔE -18 ± 1 kcal/mol; activation energy 90 ± 2 kcal/mol  (loss of methane)
4. CCOC(O)CN(C)C; ΔE -12 ± 1 kcal/mol; activation energy 113 ± 2 kcal/mol

* * *

# COC(C)(OC)C1CO1
1. COC(C)(CC=O)OC; ΔE -22 ± 1 kcal/mol; activation energy 63 ± 2 kcal/mol
2. COC(C)(OC)C(C)=O; ΔE -27 ± 1 kcal/mol; activation energy 68 ± 2 kcal/mol
3. CO.CO/C(C)=C1\CO1; ΔE 31 ± 1 kcal/mol; activation energy 76 ± 1 kcal/mol  (loss of methanol)
4. CO[C@]1(C)OC[C@H]1CO; ΔE -14 ± 1 kcal/mol; activation energy 83 ± 1 kcal/mol

* * *

# COCC(CN(C)C)(OC)OC
1. C.COC(C=O)(CN(C)C)OC; ΔE 2 ± 1 kcal/mol; activation energy 87 ± 2 kcal/mol  (loss of methane)
2. C.C/N=C/C(COC)(OC)OC; ΔE 8 ± 1 kcal/mol; activation energy 92 ± 2 kcal/mol  (loss of methane)

* * *

# CC#CCC(OC)OC
1. CC#C/C=C/OC.CO; ΔE 17 ± 1 kcal/mol; activation energy 63 ± 1 kcal/mol  (loss of methanol)
2. CC#CCC=O.COC; ΔE 12 ± 1 kcal/mol; activation energy 78 ± 1 kcal/mol
3. C=C=C(C)C.COC=O; ΔE -11 ± 1 kcal/mol; activation energy 87 ± 1 kcal/mol
4. C.CC#CCC(=O)OC; ΔE -18 ± 1 kcal/mol; activation energy 98 ± 1 kcal/mol  (loss of methane)